Addition, calculated barrier and reaction energy (electronic energies, gas phase; relative to separate molecules; closed-shell steps only)

(barrier, reaction energy; kcal/mol)
F.Fc1ccc(C2CS2)cc1 → FC1=CC=C([C@@H]2CS2)C[C@@H]1F: 65.3 ± 0.8, 21.2 ± 0.8
c1ccncc1.c1csc(C2CS2)c1 → C1=C[C@@H](c2csc([C@@H]3CS3)c2)N=CC1: 58.0 ± 1.1, 9.2 ± 1.0
C=CC=C.OC1CS1 → C/C=C\CC1(O)CS1: 56.4 ± 0.6, -25.7 ± 0.6
C=C(N)OC.S[C@@]1(Br)C[C@@H]1Cl → CO[C@@](C)(N)S[C@@]1(Br)C[C@@H]1Cl: 14.7 ± 0.8, -20.5 ± 0.8
C=CC(=C)C.OCC1CS1 → C/C=C(/C)CC1(CO)CS1: 55.6 ± 2.1, -23.0 ± 0.7
C=CC1CS1.O=CO → OC(O)C/C=C1\CS1: 47.9 ± 0.6, 4.2 ± 0.6
C=CC=C.CC(=O)C1CS1 → C=C[C@@H](C)CC(=O)[C@@H]1CS1: 52.8 ± 2.1, -20.3 ± 0.7
C=C(C)C1CS1.c1ccncc1 → C=C(C)[C@@]1([C@@H]2C=CCN=C2)CS1: 68.8 ± 0.9, 8.7 ± 0.9
NC(=O)C1CS1.Oc1ccccc1 → NC(=O)[C@@]1([C@H]2C=CCC(O)=C2)CS1: 70.9 ± 1.0, 7.0 ± 0.9
C=CC1CS1.NO → C[C@@H](NO)[C@H]1CS1: 50.8 ± 0.5, -22.2 ± 0.5
CC#CC1CS1.c1cc[nH]c1 → CC#C[C@@]1([C@H]2C=CCN2)CS1: 57.9 ± 0.8, 1.3 ± 0.8
C=P.OCCC1CS1 → CPOCCC1CS1: 26.3 ± 0.6, -35.8 ± 0.6
C=C/C=C/OC.c1csc(C2CS2)c1 → C/C=C\[C@@H](OC)[C@]1(c2cccs2)CS1: 48.7 ± 1.0, -20.4 ± 1.0
C#CCC1CS1.CCO → C=C(C[C@@H]1CS1)[C@H](C)O: 73.0 ± 2.1, -39.0 ± 0.6
C=CON1C=CO1.CNC#CF → CN=C=C(F)CCON1C=CO1: 17.0 ± 0.8, -51.9 ± 0.8